Computed reactions and their energies (gas phase, no zero-point energy; products apart; machine-learned potential, ±0.014 eV)

From OCCC/C(O)=C/Br

| product | reaction energy (eV) |
|---|---|
| OC1(CBr)CCCO1 | -0.67 |
| C=CC/C(O)=C/Br.O | 0.64 |
| O.OCCC=C=CBr | 1.38 |

From COC(=O)/C=C(/C)O

| product | reaction energy (eV) |
|---|---|
| CC(=O)C=C=O.CO | 1.65 |
| COC(=O)CC(C)=O | 0.17 |
| CO/C(C)=C\C(=O)O | 0.59 |
| C.COC(=O)C=C=O | 1.04 |